Calculated reactions (electronic energies, gas phase; from a machine-learned potential, ±2 kcal/mol)

Start: CC1(N)CC[SiH2]N=C1N=O
1. CC(=N)CC[SiH2]N=C=NO; barrier 26.5 kcal/mol
2. C[C@]12CC[SiH2]N[C@@]1(N=O)N2; barrier 62.5 kcal/mol
3. C.NC1=C(N=O)N=[SiH]CC1; barrier 71.0 kcal/mol  (loss of methane)